Easiest reactions found, calculated (electronic energies, gas phase; products apart; closed-shell steps only; from a machine-learned potential)

Start: C[C@@H]1[C@@H](Cl)N1O
* CC(Cl)/C=N/O, reaction energy -1.04 ± 0.02 eV, activation energy 1.58 ± 0.09 eV
* CC1=NC1Cl.O, reaction energy -0.83 ± 0.02 eV, activation energy 2.90 ± 0.02 eV
* CC1N=C1Cl.O, reaction energy -0.57 ± 0.02 eV, activation energy 2.95 ± 0.02 eV

---

Start: CC1=C(O)CCCC1
* CC1CCCCC1=O, reaction energy -0.42 ± 0.01 eV, activation energy 2.78 ± 0.02 eV
* C=C.C=C(C)C(=C)O, reaction energy 1.93 ± 0.01 eV, activation energy 2.99 ± 0.02 eV
* CC1=C=CCCC1.O, reaction energy 2.45 ± 0.01 eV, activation energy 3.89 ± 0.01 eV
* CCCCC(C)=C=O, reaction energy 0.74 ± 0.01 eV, activation energy 3.95 ± 0.01 eV

---

Start: CC(C)=C(C)C1(C)CS1
* C=C(C)/C(C)=C(/C)CS, reaction energy 0.19 ± 0.03 eV, activation energy 1.63 ± 0.03 eV
* C=C(CS)C(C)=C(C)C, reaction energy 0.20 ± 0.03 eV, activation energy 2.43 ± 0.03 eV
* C/C(C=S)=C(\C)C(C)C, reaction energy -0.01 ± 0.03 eV, activation energy 3.16 ± 0.09 eV
* C.C=C(C)/C(C)=C1/CS1, reaction energy 1.06 ± 0.03 eV, activation energy 3.89 ± 0.03 eV

---

Start: C=CC1(N=C)CCC1
* C=NC1=CCCCC1, reaction energy -1.22 ± 0.02 eV, activation energy 2.03 ± 0.09 eV